Lowest calculated barriers found (electronic energies, gas phase; relative to separate molecules; products apart, ions in contact; closed-shell steps only; machine-learned potential)

**C=C(C#CC(C)Cl)NC**

| product | barrier (kcal/mol) | reaction energy (kcal/mol) | kind |
|---|---|---|---|
| C=C=C=CC(C)Cl.C=N | 54.1 ± 0.7 | 29.9 ± 0.7 |  |
| CNC(C)=C=C=C(C)Cl | 60.5 ± 0.6 | 3.4 ± 0.6 | [1,5] hydrogen shift |
| C/N=C(/C)C#CC(C)Cl | 61.3 ± 0.6 | -4.5 ± 0.6 | [1,3] hydrogen shift |
| CNC(C)=C=C1CC1Cl | 73.1 ± 0.7 | 19.2 ± 0.6 |  |

**NC1(N)OC(=O)C1=S**

| product | barrier (kcal/mol) | reaction energy (kcal/mol) | kind |
|---|---|---|---|
| NC(N)=O.O=C=C=S | 39.7 ± 0.6 | 26.5 ± 2.1 | retro-[2+2] cycloaddition |
| NC(=O)C(=S)C(N)=O | 45.6 ± 0.6 | -26.5 ± 0.6 |  |
| N=C(N)C(=S)C(=O)O | 54.6 ± 0.6 | -12.6 ± 0.6 |  |

**CO/C=C(/OC)P1SCC1S**

| product | barrier (kcal/mol) | reaction energy (kcal/mol) | kind |
|---|---|---|---|
| COC/C(OC)=P/SCC=S | 27.6 ± 0.8 | 7.4 ± 0.8 |  |
| C=CS.CO/C=C(/OC)P=S | 47.4 ± 0.8 | 22.6 ± 0.8 | retro-[2+2] cycloaddition |
| CO[C@H]1S[C@@H]2CSP2[C@H]1OC | 52.3 ± 0.8 | -16.1 ± 0.8 |  |
| COC/C(OC)=P\C(S)C=S | 58.4 ± 0.8 | 20.6 ± 0.8 |  |

**C=CC1(C)C=C1ON=C**

| product | barrier (kcal/mol) | reaction energy (kcal/mol) | kind |
|---|---|---|---|
| C#N.C=CC1(C)CC1=O | 24.1 ± 0.7 | -48.8 ± 0.6 | loss of hydrogen cyanide |
| C=C/C(C)=C/[C]ON=C | 25.2 ± 0.7 | 4.2 ± 0.6 | ring opening |

**O=C1[C@H](F)N=C(O)[Si@]12CO2**

| product | barrier (kcal/mol) | reaction energy (kcal/mol) | kind |
|---|---|---|---|
| O=C1N[C@@H](F)C(=O)[Si@@]12CO2 | 35.8 ± 0.7 | -9.5 ± 0.7 | [1,3] hydrogen shift |
| O=C1C(F)=NC(O)=[Si]1CO | 71.8 ± 2.1 | 28.6 ± 0.8 |  |
| O=C=N[C@@H](F)C(=O)[Si@@H]1CO1 | 75.5 ± 0.7 | -3.9 ± 0.7 |  |
| OC1=NC(F)=C(O)[Si]12CO2 | 82.2 ± 0.7 | -0.4 ± 0.7 | [1,3] hydrogen shift |

**CC/N=C\N(CC)OC(C)C**

| product | barrier (kcal/mol) | reaction energy (kcal/mol) | kind |
|---|---|---|---|
| CC(C)=O.CC/N=C/NCC | 39.2 ± 0.8 | -35.9 ± 0.8 | loss of acetone |

**C#CCC=C=O.O=C=C=C(O)P**

| product | barrier (kcal/mol) | reaction energy (kcal/mol) | kind |
|---|---|---|---|
| C=C(CC=C=O)C(=C=O)C(=O)P | 17.9 ± 0.9 | -56.5 ± 0.8 | addition |
| O=C=CC/C=C/C(=C=O)C(=O)P | 21.7 ± 0.8 | -57.0 ± 0.8 | addition |

**C[C@]1(Cl)C[C@H](NN)N=N1**

| product | barrier (kcal/mol) | reaction energy (kcal/mol) | kind |
|---|---|---|---|
| CC1=NN=C(NN)C1.Cl | 43.4 ± 0.6 | 0.1 ± 0.7 | loss of hydrogen chloride |
| CC1=N[NH+]=C(NN)C1.[Cl-] | 46.6 ± 0.6 | -17.8 ± 0.6 | loss of chloride |
| C[C@]1(Cl)C[C@H]([N-]N)[NH+]=N1 | 50.7 ± 0.6 | 31.1 ± 2.1 | [1,3] hydrogen shift |
| CC1(Cl)CC=NN1.N=N | 51.2 ± 0.7 | 14.1 ± 0.6 |  |
| C=C1CC(NN)N=N1.Cl | 54.9 ± 0.6 | 17.7 ± 0.6 | loss of hydrogen chloride |
| C[C@]1(Cl)C[C@@H]2NNN1N2 | 57.2 ± 2.1 | 16.0 ± 0.6 |  |
| CC1=CC(NN)N=N1.Cl | 58.2 ± 0.7 | 16.6 ± 0.6 | loss of hydrogen chloride |
| CC1(Cl)CC(=N)N=N1.N | 58.4 ± 0.6 | -12.9 ± 0.6 | loss of ammonia |
| CC(C)(Cl)/N=N\C=N/N | 98.2 ± 0.7 | 17.9 ± 0.6 |  |